Calculated reactions, lowest barriers found (gas phase, no zero-point energy; products apart; closed-shell steps only)

# C=C1OCCCC1(O)N=S
  C=C1OCCCC1=O.N=S   ΔE = 65 ± 9 kJ/mol   Ea = 187 ± 9 kJ/mol
  C=CCOC(=C)/C(O)=N\S   ΔE = -10 ± 9 kJ/mol   Ea = 203 ± 9 kJ/mol
  C=CCC(O)(N=S)C(C)=O   ΔE = -8 ± 9 kJ/mol   Ea = 251 ± 9 kJ/mol
  C=C1OCCC=C1N=S.O   ΔE = 51 ± 9 kJ/mol   Ea = 293 ± 9 kJ/mol  (loss of water)
  C=C(OCCC)C(=O)N=S   ΔE = 33 ± 9 kJ/mol   Ea = 396 ± 9 kJ/mol


# CC1(C)OCN=C(CO)C1=O
  CC1(C)OCNC2(CO2)C1=O   ΔE = 80 ± 3 kJ/mol   Ea = 225 ± 3 kJ/mol
  CC1(C)OC=[NH+]C(CO)=C1[O-]   ΔE = 66 ± 3 kJ/mol   Ea = 250 ± 3 kJ/mol  ([1,2] hydrogen shift)
  CC1(C)OCN/C(=C/O)C1=O   ΔE = -2 ± 3 kJ/mol   Ea = 306 ± 3 kJ/mol  ([1,3] hydrogen shift)
  C=C(C)OC/N=C(\C=O)CO   ΔE = 122 ± 3 kJ/mol   Ea = 350 ± 3 kJ/mol
  C=O.CC1(C)OCN=CC1=O   ΔE = 104 ± 3 kJ/mol   Ea = 450 ± 3 kJ/mol  (loss of formaldehyde)


# CC/C(=N/C)C(S)OC
  CC/C(C=S)=N/C.CO   ΔE = 69 ± 3 kJ/mol   Ea = 165 ± 3 kJ/mol  (loss of methanol)
  CC[C@]1(NC)S[C@@H]1OC   ΔE = -7 ± 3 kJ/mol   Ea = 224 ± 3 kJ/mol
  C=N/C(=C\OC)CC.S   ΔE = 90 ± 3 kJ/mol   Ea = 260 ± 3 kJ/mol  (loss of hydrogen sulfide)
  C=N/C(=C/S)CC.CO   ΔE = 69 ± 3 kJ/mol   Ea = 286 ± 3 kJ/mol  (loss of methanol)
  CC/C=N/C.COC=S   ΔE = 39 ± 3 kJ/mol   Ea = 319 ± 3 kJ/mol
  CC/C(C=O)=N/C.CS   ΔE = 29 ± 3 kJ/mol   Ea = 329 ± 3 kJ/mol  (loss of methanethiol)


# CN1C(=O)S[C@H]2CC[C@]21C
  C=CSC(=O)N(C)C(=C)C   ΔE = 97 ± 3 kJ/mol   Ea = 318 ± 9 kJ/mol
  C=C1CCC1S/C(O)=N/C   ΔE = 177 ± 3 kJ/mol   Ea = 354 ± 3 kJ/mol
  C=C1CCCSC(=O)N1C   ΔE = 28 ± 3 kJ/mol   Ea = 397 ± 3 kJ/mol
  CN(C=O)C1(C)CCC1=S   ΔE = 109 ± 3 kJ/mol   Ea = 436 ± 3 kJ/mol


# C[C@]1(F)OCCN[C@H]1O
  CC(F)(C=O)OCCN   ΔE = 62 ± 3 kJ/mol   Ea = 206 ± 3 kJ/mol
  CC1(F)C=NCCO1.O   ΔE = 56 ± 3 kJ/mol   Ea = 248 ± 3 kJ/mol  (loss of water)
  C=C(F)C(O)NCCO   ΔE = 107 ± 3 kJ/mol   Ea = 347 ± 3 kJ/mol
  C=CN[C@@H](O)[C@](C)(O)F   ΔE = 25 ± 3 kJ/mol   Ea = 348 ± 3 kJ/mol
  C/C(F)=C(\O)NCCO   ΔE = 94 ± 3 kJ/mol   Ea = 386 ± 3 kJ/mol


# C=C(O)/C=C1\CNSC1
  C/C(O)=C\C1=CNSC1   ΔE = -9 ± 3 kJ/mol   Ea = 160 ± 3 kJ/mol  ([1,5] hydrogen shift)
  OC1=CC2(CNSC2)C1   ΔE = 36 ± 3 kJ/mol   Ea = 204 ± 3 kJ/mol  (ring closure (ring of 4))
  O=C1C[C@H]1[C@H]1CNSC1   ΔE = 71 ± 3 kJ/mol   Ea = 254 ± 3 kJ/mol
  OC1=C[C@H]2CSN[C@H]2C1   ΔE = -74 ± 3 kJ/mol   Ea = 298 ± 3 kJ/mol
  C/C(O)=C\C1=CSNC1   ΔE = -11 ± 3 kJ/mol   Ea = 328 ± 3 kJ/mol  ([1,5] hydrogen shift)
  C=C(O)CC12CSN1C2   ΔE = 103 ± 3 kJ/mol   Ea = 370 ± 3 kJ/mol


# C[C@H]1C[Si@@H](CN)C1=O
  C[C@H]1C[Si@H]1CN.[C-]#[O+]   ΔE = 68 ± 2 kJ/mol   Ea = 182 ± 2 kJ/mol  (loss of carbon monoxide)
  C[C@H]1C[Si@H]2CN[C@@]12O   ΔE = 54 ± 2 kJ/mol   Ea = 211 ± 2 kJ/mol
  C=CC.NC[SiH]=C=O   ΔE = 159 ± 2 kJ/mol   Ea = 215 ± 3 kJ/mol  (retro-[2+2] cycloaddition)
  C[C@H](C=O)C[Si@H]1CN1   ΔE = 5 ± 2 kJ/mol   Ea = 231 ± 2 kJ/mol
  CCC[SiH]1CNC1=O   ΔE = -71 ± 2 kJ/mol   Ea = 278 ± 2 kJ/mol


# C/C(S)=N\C(=S)C(C)C
  CC(C)C1=NC(C)(S)S1   ΔE = 15 ± 3 kJ/mol   Ea = 75 ± 3 kJ/mol  (ring closure (ring of 4))
  CC(=S)NC(=S)C(C)C   ΔE = -37 ± 3 kJ/mol   Ea = 110 ± 3 kJ/mol  ([1,3] hydrogen shift)
  CC(C)=C(S)/N=C(\C)S   ΔE = 29 ± 3 kJ/mol   Ea = 253 ± 3 kJ/mol  ([1,3] hydrogen shift)